Computed reactions and their energies (gas phase, electronic energies; products apart; machine-learned potential, ±3 kJ/mol)

Cl[C@]12C[C@H](C1)N=C2Br
1. ClC1=C(Br)N2CC2C1; reaction energy 1 kJ/mol

---

CC[C@@H](C=O)[C@@H](C=S)CC
1. CCC1=CO[C@H](S)[C@H]1CC; reaction energy -19 kJ/mol
2. CC/C=C\OS/C=C/CC; reaction energy 103 kJ/mol
3. CC[C@H]1[C@H](C=O)CC[C@@H]1S; reaction energy -70 kJ/mol
4. CC/C(=C\S)C(C=O)CC; reaction energy -9 kJ/mol
5. CC/C=C/O.CCC=C=S; reaction energy 131 kJ/mol
6. CC/C(=C\O)C(C=S)CC; reaction energy 26 kJ/mol
7. CC/C(=C/O)C(C=S)CC; reaction energy 25 kJ/mol

---

C=C(C)C(C)(C)SC(=O)Br
1. CC(C)=C(C)COC(=S)Br; reaction energy 76 kJ/mol
2. C=C(C)C(C)(C)C(=O)SBr; reaction energy 7 kJ/mol
3. C=C(C)C(=C)C.OC(=S)Br; reaction energy 128 kJ/mol
4. C=C1CC(O)(Br)SC1(C)C; reaction energy 6 kJ/mol
5. C=C(C)C(=C)C.O=C(S)Br; reaction energy 91 kJ/mol
6. C=C(C)C(C)(C)SBr.[C-]#[O+]; reaction energy 44 kJ/mol